Computed reactions and barriers (gas phase, no zero-point energy; products apart; closed-shell steps only; machine-learned potential)

CS([CH2:3][C:1](OCC(C)(C)C)=[NH:2])=[O:4]>>CC(C)(C)CO[C:1]#[N:2].C[S+]([CH2-:3])[OH:4]
broken C1–C3, N2–H5; formed O4–H5
Ea = 63 ± 1 kcal/mol, ΔE = +55 ± 1 kcal/mol

CS(CC(=N)[O:2][CH2:1]C(C)(C)C)=[O:3]>>C[S+](CC(=N)[O-:2])[O:3][CH2:1]C(C)(C)C
broken C1–O2; formed C1–O3
Ea = 75 ± 1 kcal/mol, ΔE = +30 ± 1 kcal/mol

CS(=O)[CH2:3][C:1](OCC(C)(C)C)=[NH:2]>>CS(=O)[CH:3]1[CH:1](OCC(C)(C)C)[NH:2]1
broken C3–H4; formed C1–H4, N2–C3
Ea = 95 ± 2 kcal/mol, ΔE = +29 ± 1 kcal/mol

---

O=[C:1]1[CH2:2]C=C(O)[C:3]1=O>>O=[CH:1]/[CH:2]=C\C(O)=[C:3]=O
broken C1–C3, C2–H4; formed C1–H4
Ea = 74 ± 2 kcal/mol, ΔE = +28 ± 1 kcal/mol

O=C1C[CH:1]=C([OH:2])C1=O>>O=C1C[CH2:1]C(=[O:2])C1=O
broken O2–H3; formed C1–H3
Ea = 79 ± 1 kcal/mol, ΔE = +7 ± 1 kcal/mol

O=C1C(O)=C[CH2:2]C1=[O:1]>>O=C1C(O)=C[CH:2]=C1[OH:1]
broken C2–H3; formed O1–H3
Ea = 82 ± 1 kcal/mol, ΔE = +12 ± 1 kcal/mol

O=C1C(=[O:2])C(O)=C[CH2:1]1>>O=C1C([OH:2])=C(O)C=[CH:1]1
broken C1–H3; formed O2–H3
Ea = 98 ± 1 kcal/mol, ΔE = +11 ± 1 kcal/mol

---

O=C(CC[C:1](OCCl)=[NH:2])[OH:3]>>O=C1CC[C:1](OCCl)([NH2:2])[O:3]1
broken O3–H4; formed C1–O3, N2–H4
Ea = 43 ± 1 kcal/mol, ΔE = -3 ± 1 kcal/mol

O=[C:2](CCC(OCCl)=[NH:1])[OH:3]>>O=[C:2]1CCC(OCCl)=[N:1]1.[OH2:3]
broken N1–H4, C2–O3; formed N1–C2, O3–H4
Ea = 62 ± 1 kcal/mol, ΔE = +10 ± 1 kcal/mol

N=C(C[CH2:1]C(O)=[O:2])OCCl>>N=C(C[CH:1]=C(O)[OH:2])OCCl
broken C1–H3; formed O2–H3
Ea = 75 ± 1 kcal/mol, ΔE = +26 ± 1 kcal/mol

N=C(C[CH2:1][C:2](=O)[OH:3])OCCl>>N=C(C[CH3:1])OCCl.O=[C:2]=[O:3]
broken C1–C2, O3–H4; formed C1–H4
Ea = 77 ± 1 kcal/mol, ΔE = -5 ± 1 kcal/mol

N=C(C[CH2:1][C:2](=O)[OH:3])OCCl>>N=C(C[CH:1]=[C:2]=O)OCCl.[OH2:3]
broken C1–H4, C2–O3; formed O3–H4
Ea = 80 ± 1 kcal/mol, ΔE = +40 ± 1 kcal/mol

O=C(O)C[CH2:3][C:1](OCCl)=[NH:2]>>ClCO[C:1]#[N:2].O=C(O)C[CH3:3]
broken C1–C3, N2–H4; formed C3–H4
Ea = 110 ± 1 kcal/mol, ΔE = +29 ± 1 kcal/mol

---

CNCC(=[O:1])[PH:2]C>>CNC/C([OH:1])=[P:2]\C
broken P2–H3; formed O1–H3
Ea = 51 ± 1 kcal/mol, ΔE = +8 ± 1 kcal/mol

CNC[C:1](=[O:2])[PH:3]C>>CNC[CH:1]1[O:2][P:3]1C
broken P3–H4; formed C1–H4, O2–P3
Ea = 64 ± 2 kcal/mol, ΔE = +4 ± 1 kcal/mol

CN[CH2:1][C:2](=O)[PH:3]C>>CN[CH2:1][P:3](C)[CH:2]=O
broken C1–C2, P3–H4; formed C1–P3, C2–H4
Ea = 65 ± 2 kcal/mol, ΔE = +4 ± 1 kcal/mol

CPC([CH2:3][NH:2][CH3:1])=[O:4]>>CPC(=[CH2:3])[OH:4].[CH2:1]=[NH:2]
broken C1–H5, N2–C3; formed O4–H5
Ea = 66 ± 1 kcal/mol, ΔE = +28 ± 1 kcal/mol

C[NH:1]C[C:2](=O)[PH:3]C>>C[N:1](C[CH:2]=O)[PH:3]C
broken N1–H4, C2–P3; formed N1–P3, C2–H4
Ea = 67 ± 1 kcal/mol, ΔE = +1 ± 1 kcal/mol

CN[CH2:1]C(PC)=[O:2]>>CN/[CH:1]=C(\PC)[OH:2]
broken C1–H3; formed O2–H3
Ea = 69 ± 1 kcal/mol, ΔE = +9 ± 1 kcal/mol